Calculated relative energies of isomers, kcal/mol (gas phase, electronic energies; best shapes found)

| isomer | energy |
|---|---|
| C=CCC(=N)S(C)=O | 0.0 |
| [CH2-][S+]1OC(C)CC1=N | 17.5 ± 0.6 |
| [CH2-][S+]1OCCCC1=N | 17.6 ± 0.6 |

| isomer | energy |
|---|---|
| N=C1CCC(B(O)O)=N1 | 0.0 |
| N#CCCC(=N)B(O)O | 5.3 ± 0.6 |
| N#CCCC1(N)OB1O | 37.1 ± 0.6 |
| NC1(B(O)O)CC=C=N1 | 80.2 ± 2.1 |

| isomer | energy |
|---|---|
| C1=CCC#C[SiH2]C=1 | 0.0 |
| C#C/C=C1/[SiH2]C1=C | 19.6 ± 0.5 |
| C#C[C@@]12[SiH2][C@@H]1C2=C | 23.1 ± 0.5 |
| C#CC1[SiH2]C1=C=C | 26.6 ± 0.5 |

| isomer | energy |
|---|---|
| [BH2-]1C[O+]=C=CS1 | 0.0 |
| BCOC#CS | 10.4 ± 0.4 |
| BC[O+]=C=C[S-] | 28.8 ± 0.5 |
| [BH2-]=COC=C=[SH+] | 39.5 ± 2.1 |

| isomer | energy |
|---|---|
| C/C=C/CC=N | 0.0 |
| C=CCCC=N | 2.0 ± 0.4 |
| N=CCC1CC1 | 7.8 ± 0.4 |
| N/C=C/C1CC1 | 9.5 ± 0.4 |

| isomer | energy |
|---|---|
| CC1OCC/C1=C/CNN | 0.0 |
| C=C/C(=C/CNN)C(C)O | 7.1 ± 0.7 |
| C[C@@H](O)C1=CC[C@@H]1CNN | 14.7 ± 0.7 |
| C=C[C@@H]([C@H](C)O)[C@@H]1CNN1 | 17.6 ± 0.7 |

| isomer | energy |
|---|---|
| CC1CN=C(CN)C1 | 0.0 |
| C=C(C)CC(=N)CN | 13.1 ± 0.6 |
| CC1(C)CC(CN)=N1 | 17.7 ± 0.6 |

| isomer | energy |
|---|---|
| N=C1CC/C(=C/C(F)(F)F)O1 | 0.0 |
| C#CCCC(=N)OC(F)(F)F | 30.1 ± 0.8 |
| C=C1CC1C(=N)OC(F)(F)F | 34.0 ± 0.8 |
| C#CC/C=C(/N)OC(F)(F)F | 39.6 ± 0.8 |
| C=C=CNC(=C)OC(F)(F)F | 46.2 ± 0.8 |

| isomer | energy |
|---|---|
| C[BH-](C)/[NH+]=C/C(C)N | 0.0 |
| CB(C)[C@@H](N)[C@@H](C)N | 0.6 ± 0.6 |
| C[B-](C)=C(N)C(C)[NH3+] | 41.6 ± 0.6 |

| isomer | energy |
|---|---|
| CC(=N)C(=N)Cl | 0.0 |
| CC1=C(Cl)NN1 | 46.3 ± 0.4 |
| CC1N=[NH+][C-]1Cl | 65.4 ± 0.4 |
| CC1=[NH+][N-]C1Cl | 67.1 ± 0.4 |